Isomers, calculated energies in kcal/mol (gas phase, electronic energies; best shapes found; ±0.5 kcal/mol)

CC(=O)OCN(C)C=O < CC1(O)CN(C=O)CO1 < CC(=O)CN(C=O)CO < C=C(O)OCN(C)C=O
0, 10, 11, 27

---

C=NC(=O)CC < C=C(CC)N=O < CCC12CN1O2
0, 50, 72

---

N=C1CN(C=O)CO1 < N#CCN(C=O)CO < N#CCN1COC1O
0, 2, 27

---

C=CC(=C)N(C)C < C=C=C(C)N(C)C < CC(C)=C1CN1C < CC1=C(N(C)C)C1
0, 13, 14, 28

---

COCN(C)C=O < CN1COCC1O < C/N=C/OCOC < CO/C=N/COC < CO[C@H]1[C@H](O)N1C
0, 8, 17, 19, 35

---

CC1(C)N=CC(=S)C1(C)F < C[C@]1(F)[C@]2(S)C=N[C@@]1(C)C2 < CC(C)=NC1S/C1=C(/C)F
0, 21, 27